Lowest calculated barriers found (gas phase, electronic energies; products apart; ±0.6 kcal/mol)

reactant: C[C@@H]1C[C@@H]1SC(=O)Cl
product: C[C@@H]1C[C@@H]1C(=O)SCl
barrier: 51.5 kcal/mol
reaction energy: 4.5 kcal/mol

reactant: C[C@@H]1C[C@@H]1SC(=O)Cl
product: C/C=C\COC(=S)Cl
barrier: 59.6 kcal/mol
reaction energy: 12.8 kcal/mol

reactant: C[C@@H]1C[C@@H]1SC(=O)Cl
product: CC1C=C1.OC(=S)Cl
barrier: 73.5 kcal/mol
reaction energy: 61.0 kcal/mol

reactant: C[C@@H]1C[C@@H]1SC(=O)Cl
product: C[C@@H]1C[C@@H]1Cl.O=C=S
barrier: 76.4 kcal/mol
reaction energy: -1.9 kcal/mol